Computed reactions, easiest found (electronic energies, gas phase; products apart; closed-shell steps only)

Reactant: CC(=O)CC(C#N)c1ccccc1
Product: C=C1C[C@@H](C#N)[C@]2(C=CC=CC2)O1
Reaction energy: +148 ± 4 kJ/mol
Barrier: 294 ± 4 kJ/mol

Reactant: CC(=O)CC(C#N)c1ccccc1
Product: C=C1C[C@@H](C#N)[C@@H]2C=CC=C[C@H]2O1
Reaction energy: +153 ± 4 kJ/mol
Barrier: 331 ± 4 kJ/mol

Reactant: O=C(O)C(CCO)c1ccccc1
Product: O=C(O)[C@@H]1CCO[C@@]12C=CC=CC2
Reaction energy: +98 ± 2 kJ/mol
Barrier: 291 ± 2 kJ/mol

Reactant: O=C(O)C(CCO)c1ccccc1
Product: C=CC(C(=O)O)c1ccccc1.O
Reaction energy: +56 ± 2 kJ/mol
Barrier: 302 ± 2 kJ/mol

Reactant: O=C(O)C(CCO)c1ccccc1
Product: O=C=O.OCCCc1ccccc1
Reaction energy: -20 ± 2 kJ/mol
Barrier: 316 ± 2 kJ/mol

Reactant: O=C(O)C(CCO)c1ccccc1
Product: O=C(O)/C(CCO)=C1/C=CC=CC1
Reaction energy: +118 ± 2 kJ/mol
Barrier: 381 ± 2 kJ/mol

Reactant: O=C(O)C(CCO)c1ccccc1
Product: C=O.CC(C(=O)O)c1ccccc1
Reaction energy: +77 ± 2 kJ/mol
Barrier: 397 ± 2 kJ/mol

Reactant: N#Cc1ccc(C(CN)c2ccccc2)cc1
Product: N#CC1=C[C@@H]2NC[C@H](c3ccccc3)[C@H]2C=C1
Reaction energy: +115 ± 5 kJ/mol
Barrier: 353 ± 5 kJ/mol